Calculated reactions, lowest barriers found (gas phase, electronic energies; reactants and products apart; closed-shell steps only; from a machine-learned potential)

**C=C(CC)/C(=N/C)SN**
- CCC(=C=NC)C[NH2+][S-]: activation energy 1.69 ± 0.03 eV; ΔE +1.16 ± 0.03 eV
- CCC1(C)/C(=N/C)S1=N: activation energy 1.92 ± 0.03 eV; ΔE +1.66 ± 0.03 eV
- C=NC(=S)C(=C)CC.N: activation energy 2.20 ± 0.03 eV; ΔE +0.17 ± 0.03 eV
- C=N/C(SN)=C(\C)CC: activation energy 3.06 ± 0.03 eV; ΔE +0.03 ± 0.03 eV
- CCC1CNS/C1=N\C: activation energy 3.67 ± 0.03 eV; ΔE -0.68 ± 0.03 eV

---

**C=COCBr.FC(Cl)Br**
- C[C@H](OCBr)[C@](F)(Cl)Br: activation energy 2.96 ± 0.03 eV; ΔE -1.17 ± 0.03 eV
- FC(Cl)(Br)CCOCBr: activation energy 3.57 ± 0.03 eV; ΔE -1.19 ± 0.03 eV

---

**C=C(OC(C)C)C(C)N**
- C=CC.CC(=O)C(C)N: activation energy 2.07 ± 0.03 eV; ΔE +0.30 ± 0.03 eV
- C=C(O)C(C)N.C=CC: activation energy 2.99 ± 0.03 eV; ΔE +0.70 ± 0.03 eV
- C#CC(C)N.CC(C)O: activation energy 3.52 ± 0.03 eV; ΔE +1.49 ± 0.03 eV
- C=C=C(C)N.CC(C)O: activation energy 3.85 ± 0.03 eV; ΔE +1.31 ± 0.03 eV

---

**C=C(CC)CS.CSN=C=O**
- C/C=C(\CS)C/C(O)=N\SC: activation energy 1.51 ± 0.03 eV; ΔE -0.51 ± 0.03 eV
- CC/C(=C/S)CC(=O)NSC: activation energy 1.53 ± 0.03 eV; ΔE -0.99 ± 0.03 eV
- C=C(CC)CS/C(O)=N\SC: activation energy 1.61 ± 0.03 eV; ΔE -0.35 ± 0.03 eV
- CC/C(=C\S)C/C(O)=N\SC: activation energy 1.61 ± 0.03 eV; ΔE -0.53 ± 0.03 eV
- C/C=C(/CS)CN(C=O)SC: activation energy 2.53 ± 0.03 eV; ΔE -0.58 ± 0.03 eV

---

**CBCONC.O=C=C1CC1P**
- CNOCB(C)O/C=C1\CC1P: activation energy 0.43 ± 0.04 eV; ΔE -2.31 ± 0.04 eV

---

**C[BH-](C(C)(F)F)[N+]1(C)C2SC21Br**
- C[BH-](/[N+](C)=C(/Br)C=S)C(C)(F)F: activation energy 0.43 ± 0.04 eV; ΔE -2.01 ± 0.04 eV

---

**CNOC(C)(/N=C/Br)C(=O)F**
- CN1O[C@](C)(/N=C/Br)[C@@]1(O)F: activation energy 2.01 ± 0.03 eV; ΔE +0.42 ± 0.03 eV
- C=N.CC(O)(/N=C/Br)C(=O)F: activation energy 2.64 ± 0.03 eV; ΔE -0.82 ± 0.03 eV
- CNO/C(C)=C(\O)F.N#CBr: activation energy 2.86 ± 0.03 eV; ΔE +1.58 ± 0.03 eV
- CNO/C(C)=C(/O)F.N#CBr: activation energy 2.97 ± 0.03 eV; ΔE +1.71 ± 0.03 eV

---

**CC1=C(CCSN=O)NC1**
- C=C(C)C(=N)CCSN=O: activation energy 1.36 ± 0.03 eV; ΔE -0.80 ± 0.03 eV
- CC1=C(CC=S)NC1.N=O: activation energy 1.93 ± 0.03 eV; ΔE +1.46 ± 0.09 eV
- C=CC1=C(C)CN1.ON=S: activation energy 2.27 ± 0.09 eV; ΔE +1.17 ± 0.03 eV